Easiest reactions found, calculated (gas phase, electronic energies; products apart; closed-shell steps only; from a machine-learned potential)

{"reactant": "CC/C(C)=C(/C=S)CCCN", "reactions_ev": [{"product": "C=C(CC)/C(=C\\S)CCCN", "barrier": 1.25, "reaction_energy": 0.24, "error": 0.03, "type": "[1,5] hydrogen shift"}, {"product": "C=CC/C(C=S)=C(/C)CC.N", "barrier": 3.16, "reaction_energy": 0.67, "error": 0.03, "type": "loss of ammonia"}]}

---

{"reactant": "CC1CC2=C(O1)C(=S)SC2", "reactions_ev": [{"product": "C[C@H]1C[C@@H]2C=[S+]C([S-])=C2O1", "barrier": 2.46, "reaction_energy": 1.85, "error": 0.09, "type": "[1,2] hydrogen shift"}, {"product": "C=CCC1=C(O)C(=S)SC1", "barrier": 2.55, "reaction_energy": 0.04, "error": 0.03}, {"product": "CC1Cc2c[sH+]c([S-])c2O1", "barrier": 2.71, "reaction_energy": 1.94, "error": 0.03, "type": "[1,2] hydrogen shift"}, {"product": "CC/C=C1/CSC(=S)C1=O", "barrier": 2.74, "reaction_energy": 0.19, "error": 0.03}, {"product": "C=CCC1CSC(=S)C1=O", "barrier": 3.08, "reaction_energy": 0.29, "error": 0.03}, {"product": "CC1C=C2CSC(S)=C2O1", "barrier": 3.2, "reaction_energy": 0.49, "error": 0.03, "type": "[1,5] hydrogen shift"}, {"product": "CC1Cc2csc(S)c2O1", "barrier": 3.31, "reaction_energy": -0.11, "error": 0.03, "type": "[1,5] hydrogen shift"}]}

---

{"reactant": "FC1=COCCCC1", "reactions_ev": [{"product": "C=CCCC(F)C=O", "barrier": 2.3, "reaction_energy": 0.0, "error": 0.02}, {"product": "O=CC1(F)CCCC1", "barrier": 2.7, "reaction_energy": -0.88, "error": 0.09, "type": "[1,3] shift of a group"}, {"product": "C=CCOCC(=C)F", "barrier": 2.94, "reaction_energy": 0.88, "error": 0.03}, {"product": "C=CCC/C(F)=C\\O", "barrier": 3.1, "reaction_energy": 0.4, "error": 0.03}, {"product": "C1=CCCCOC=1.F", "barrier": 3.54, "reaction_energy": 1.63, "error": 0.03, "type": "loss of hydrogen fluoride"}]}